Loss of methanethiol, calculated reaction energy and barrier (electronic energies, gas phase; products apart; closed-shell steps only)

reaction energy, barrier in kJ/mol
CCC(N)(SC)C(=S)NN → CCC(=N)C(=S)NN.CS: 67 ± 3, 192 ± 3
C=C(C)C(=O)C#CC(N)SC → C=C(C)C(=O)C#CC=N.CS: 81 ± 3, 215 ± 9
CS[C@](C)(N)[C@H](C)C(C)=O → CC(=N)C(C)C(C)=O.CS: 68 ± 3, 182 ± 3
CSC1(Cl)CC1 → CS.ClC1=CC1: 215 ± 2, 370 ± 2
COC(C)(S)NCCCF → CC(=O)NCCCF.CS: -66 ± 3, 276 ± 3
CS/C(CCF)=C(\C)N → CC(N)=C=CCF.CS: 172 ± 3, 329 ± 3